Computed reactions, easiest found (electronic energies, gas phase; relative to separate molecules; ±0.8 kcal/mol)

Start: C=C(C=O)N=N.O=NC1(O)CC1
1. O=CC1=NNN(C2(O)CC2)OC1; Ea = 27 kcal/mol; reaction energy -24 kcal/mol  ([4+2] cycloaddition)
2. C=C(N=N)C(O)OC1(N=O)CC1; Ea = 42 kcal/mol; reaction energy -10 kcal/mol  (addition)